Calculated relative energies of isomers, kcal/mol (gas phase, no zero-point energy; best shapes found; machine-learned potential)

C=C1CC(C=O)[N+]([O-])=C1F < C=C(CC=C=O)/C(F)=N/O < C#CCC(C=O)/C(F)=N/O < C=C1C[C@H](C=O)[C@@]1(F)N=O < C=C1C/C(=C\[O-])C1(F)[NH+]=O
0.0, 4.8 ± 0.7, 20.5 ± 0.7, 26.7 ± 0.7, 54.2 ± 2.1

C[C@H]1CCCN[C@@H]1O < CC(C=O)CCCN < C/C(=C\O)CCCN
0.0, 11.6 ± 0.6, 19.2 ± 0.6

O=C=CP[SiH3] < [SiH3]OC1=PC1 < CC(=O)P=[SiH2] < O=C/C=P\[SiH3] < O=CCP=[SiH2] < O=C1CP1[SiH3]
0.0, 1.8 ± 0.3, 2.5 ± 0.3, 4.1 ± 0.3, 7.8 ± 0.4, 9.7 ± 0.3

CC(C)N(O)C(=O)Br < CC(C)O/C(Br)=N/O < CC(C)O/C(Br)=[NH+]/[O-]
0.0, 16.1 ± 0.6, 38.9 ± 0.6